Computed reactions, easiest found (gas phase, no zero-point energy; products apart; closed-shell steps only)

reaction, barrier, reaction energy (kJ/mol)
N=C(CCl)C(=O)N=O>>N#CCCl.O=C=NO  120 ± 9  -26 ± 9
N=C(CCl)C(=O)N=O>>N/C(=C/Cl)C(=O)N=O  285 ± 9  11 ± 9
O/C=C/C1=CP(O)C1>>C=C(/C=C/O)/C=P/O  83 ± 2  25 ± 2
O/C=C/C1=CP(O)C1>>C=C(/C=C/O)CP=O  215 ± 2  12 ± 2
O/C=C/C1=CP(O)C1>>O=CCC1=CP(O)C1  259 ± 3  -8 ± 2
O/C=C/C1=CP(O)C1>>CC(/C=C/O)=C\P=O  277 ± 2  -12 ± 2
O/C=C/C1=CP(O)C1>>O=CC=C1CP(O)C1  324 ± 2  -20 ± 2
C=CC(CC(=O)O)N=C=O>>N#COC/C=C/CC(=O)O  182 ± 3  112 ± 3
C=CC(CC(=O)O)N=C=O>>C[C@@H]1OC(=O)C[C@H]1N=C=O  261 ± 3  -40 ± 3
C=CC(CC(=O)O)N=C=O>>O=C(O)CC1=NC(=O)CC1  268 ± 3  -51 ± 3
C=CC(CC(=O)O)N=C=O>>O=C=NC1CCOC(=O)C1  286 ± 3  -17 ± 3
C=CC(CC(=O)O)N=C=O>>O=C(O)CC1C=NC(=O)C1  298 ± 9  -32 ± 3
C=CC(CC(=O)O)N=C=O>>C=CC1=NC(=O)OC(O)C1  324 ± 3  60 ± 3
C=CC(CC(=O)O)N=C=O>>C=CC(C)N=C=O.O=C=O  335 ± 3  -22 ± 3
CC(=S)N(C)F>>C=NC(C)=S.F  206 ± 2  -117 ± 2
CC(=S)N(C)F>>CS/C(C)=N/F  238 ± 2  -25 ± 2
CC(=S)N(C)F>>C=C(S)N(C)F  258 ± 2  57 ± 2
CC(=S)N(C)F>>CN(C)C(F)=S  290 ± 2  -190 ± 2
CC(=S)N(C)F>>C=NF.CC=S  348 ± 9  102 ± 2
C=CC(N=C=O)c1ccc(Cl)cc1>>O=C=NC1(c2ccc(Cl)cc2)CC1  281 ± 4  19 ± 4
C=CC(N=C=O)c1ccc(Cl)cc1>>C=CC1=NC(=O)[C@@H]2C=C(Cl)C=C[C@@H]12  332 ± 4  122 ± 4
CCC(O)(C#CCCl)NN>>C#CCCl.CCC(=O)NN  204 ± 3  -6 ± 3
CCC(O)(C#CCCl)NN>>CC/C(C#CCCl)=N/N.O  206 ± 3  1 ± 3
CCC(O)(C#CCCl)NN>>CCC(O)=C=C(CCl)NN  222 ± 3  -16 ± 3
CCC(O)(C#CCCl)NN>>C=C.NNC(O)=C=CCCl  250 ± 3  108 ± 3
CCC(O)(C#CCCl)NN>>CCC(=O)C#CCCl.NN  313 ± 3  54 ± 3